Computed reactions and their energies (gas phase, electronic energies; reactants and products apart; machine-learned potential)

Reactant: C=CC=C(N)N.C=NC1(Br)CO1
Product: NC1(N)C=CCN(C2(Br)CO2)C1
Reaction energy: -32 ± 1 kcal/mol

Reactant: C=CC=C(N)N.C=NC1(Br)CO1
Product: C=C/C=C(/N)NCNC1(Br)CO1
Reaction energy: -17 ± 1 kcal/mol

Reactant: C=CC=C(N)N.C=NC1(Br)CO1
Product: C=C[C@H](C(=N)N)N(C)[C@@]1(Br)CO1
Reaction energy: -22 ± 1 kcal/mol

Reactant: C=CC=C(N)N.C=NC1(Br)CO1
Product: C=N[C@]1(Br)O[C@@H]1[C@@H](C)C=C(N)N
Reaction energy: -27 ± 1 kcal/mol

Reactant: C=CC=C(N)N.C=NC1(Br)CO1
Product: C=CC1COC(Br)=NCC1(N)N
Reaction energy: -41 ± 1 kcal/mol

Reactant: C=CC=C(N)N.C=NC1(Br)CO1
Product: C=N[C@]1(Br)O[C@H]1C/C=C/C(N)N
Reaction energy: -13 ± 1 kcal/mol

Reactant: NC(F)N=O
Product: N/C(F)=[NH+]\[O-]
Reaction energy: -4 ± 1 kcal/mol

Reactant: NC(F)N=O
Product: F.N=CN=O
Reaction energy: 17 ± 2 kcal/mol

Reactant: NC(F)N=O
Product: ON1NC1F
Reaction energy: 22 ± 1 kcal/mol

Reactant: NC(F)N=O
Product: N/C(F)=N\O
Reaction energy: -21 ± 1 kcal/mol

Reactant: CCC(=N)PCNC
Product: CC/C(N)=P/CNC
Reaction energy: -6 ± 1 kcal/mol

Reactant: CCC(=N)PCNC
Product: CC/C(N)=P\CNC
Reaction energy: 0 ± 1 kcal/mol

Reactant: CCC(=N)PCNC
Product: CC.CNCP=C=N
Reaction energy: 24 ± 1 kcal/mol

Reactant: O=C1OCC1CO
Product: C=CCO.O=C=O
Reaction energy: -12 ± 1 kcal/mol

Reactant: O=C1OCC1CO
Product: C=O.OC1=CCO1
Reaction energy: 53 ± 1 kcal/mol

Reactant: O=C1OCC1CO
Product: C=O.O=C=CCO
Reaction energy: 37 ± 1 kcal/mol

Reactant: O=C1OCC1CO
Product: O[C@@]12OC[C@@H]1CO2
Reaction energy: 28 ± 1 kcal/mol

Reactant: O=C1OCC1CO
Product: C=C1COC1=O.O
Reaction energy: 15 ± 1 kcal/mol

Reactant: O=C1OCC1CO
Product: C=CCOC(=O)O
Reaction energy: -11 ± 1 kcal/mol

Reactant: O=C1OCC1CO
Product: O=C(O)C1COC1
Reaction energy: 4 ± 1 kcal/mol

Reactant: O=C1OCC1CO
Product: O=C=C(CO)CO
Reaction energy: 17 ± 1 kcal/mol

Reactant: O=C1OCC1CO
Product: OCC1=C(O)OC1
Reaction energy: 33 ± 1 kcal/mol

Reactant: O=C1OCC1CO
Product: C=O.O=C1CCO1
Reaction energy: 20 ± 1 kcal/mol